Reactions found by calculation (gas phase, no zero-point energy; products apart; closed-shell steps only; machine-learned potential, ±3 kJ/mol)

reactant: COS(=O)([O:2][CH2:1][SH:4])=[O:3]
product: COS(=O)(=[O:2])[OH:3].[CH2:1]=[S:4]
bonds: broken C1–O2, S4–H5; formed O3–H5
barrier: 121 kJ/mol
reaction energy: 65 kJ/mol

reactant: O=[S:1](OCS)(O[CH3:3])=[O:2]
product: O=[S:1]1(OCS)([OH:2])O[CH2:3]1
bonds: broken C3–H4; formed S1–C3, O2–H4
barrier: 342 kJ/mol
reaction energy: 244 kJ/mol


reactant: CO[S:2](=O)(O[CH2:1]C(F)(F)F)=[O:3]
product: CO[S:2]1(=O)([OH:3])O[CH:1]1C(F)(F)F
bonds: broken C1–H4; formed C1–S2, O3–H4
barrier: 306 kJ/mol
reaction energy: 263 kJ/mol

reactant: COS(=O)(=O)O[CH2:1][C:2](F)(F)[F:3]
product: COS(=O)(=O)O[CH:1]=[C:2](F)F.[FH:3]
bonds: broken C1–H4, C2–F3; formed F3–H4
barrier: 336 kJ/mol
reaction energy: 137 kJ/mol

reactant: O=[S:3](=O)([O:2][CH2:1]C(F)(F)F)[O:4][CH3:5]
product: FC(F)(F)[CH:1]=[O:2].O=[S:3](=O)=[O:4].[CH4:5]
bonds: broken C1–H6, O2–S3, O4–C5; formed C5–H6
barrier: 338 kJ/mol
reaction energy: 134 kJ/mol

reactant: COS(=O)(=O)[O:2][CH2:1][C:3](F)(F)[F:4]
product: COS(=O)(=O)[O:2][C:3](F)(F)[CH2:1][F:4]
bonds: broken C1–O2, C3–F4; formed C1–F4, O2–C3
barrier: 341 kJ/mol
reaction energy: 29 kJ/mol

reactant: O=[S:1](OCC(F)(F)F)(O[CH3:3])=[O:2]
product: O=[S:1]1(OCC(F)(F)F)([OH:2])O[CH2:3]1
bonds: broken C3–H4; formed S1–C3, O2–H4
barrier: 343 kJ/mol
reaction energy: 244 kJ/mol